Calculated barriers (electronic energies, gas phase; relative to separate molecules; closed-shell steps only)

O=C(Cl)C[SiH3].[N-]=[N+]=N

| product | barrier (eV) |
|---|---|
| Cl.[N-]=[N+]=NC(=O)C[SiH3] | 1.10 ± 0.02 |
| [SiH3]CC1(Cl)NN=NO1 | 1.19 ± 0.03 |
| [N-]=[N+]=NC(O)(Cl)C[SiH3] | 1.33 ± 0.03 |
| N#N.N[SiH2]CC(=O)Cl | 1.46 ± 0.02 |
| C=C=O.Cl.[N-]=[N+]=N[SiH3] | 1.66 ± 0.02 |
| [SiH3]CC1(Cl)N=NNO1 | 1.93 ± 0.02 |

CC(=O)COC(F)=S

| product | barrier (eV) |
|---|---|
| CC1=COC(F)(S)O1 | 2.06 ± 0.03 |
| C=C(C)OSC(=O)F | 2.20 ± 0.02 |
| C=C1COC(F)(S)O1 | 2.30 ± 0.02 |
| CC(=O)CSC(=O)F | 2.37 ± 0.02 |
| C/C(O)=C\OC(F)=S | 2.93 ± 0.02 |
| C=C(O)COC(F)=S | 3.07 ± 0.03 |
| CC(=O)C=O.F[C]S | 3.79 ± 0.02 |

BC.C[Si](C)(C)CC(=O)Cl

| product | barrier (eV) |
|---|---|
| CBOC(Cl)C[Si](C)(C)C | 0.20 ± 0.03 |
| CBCl.C[Si](C)(C)CC=O | 0.31 ± 0.03 |

O=CCC(=O)Cl.c1ccoc1

| product | barrier (eV) |
|---|---|
| O=C(Cl)/C=C/OC1CC=CO1 | 1.59 ± 0.03 |
| O=C(Cl)/C=C\OC1C=COC1 | 1.63 ± 0.03 |
| O=C/C=C(/Cl)OC1CC=CO1 | 1.70 ± 0.03 |
| O=C[C@@H](C(=O)Cl)[C@@H]1C=CCO1 | 1.84 ± 0.03 |

CCC1(C=O)CCCN1C

| product | barrier (eV) |
|---|---|
| CC/C(=C/O)CC/C=N/C | 2.32 ± 0.03 |
| CCC1([C-]=O)CCC[NH+]1C | 2.34 ± 0.03 |
| C=NCCC/C(=C\O)CC | 2.48 ± 0.03 |
| CC.CN1CCC=C1C=O | 2.98 ± 0.09 |
| CC/C(=C/O)CC/C=N\C | 3.12 ± 0.03 |
| C=O.CCC1=CCCN1C | 3.57 ± 0.03 |

C=CCCC(=O)Cl.CCO

| product | barrier (eV) |
|---|---|
| C=CCCC(=O)OCC.Cl | 0.73 ± 0.03 |
| C=CCCC(O)(Cl)OCC | 1.78 ± 0.03 |
| CCOC(C)CCC(=O)Cl | 2.31 ± 0.03 |
| CCC(CO)CCC(=O)Cl | 3.62 ± 0.03 |

FC1=CP1.N/C=C(\O)PCl

| product | barrier (eV) |
|---|---|
| N[C@@H](C(=O)PCl)[C@]1(F)CP1 | 0.93 ± 0.03 |
| N[C@@H](/C(O)=P\Cl)[C@]1(F)CP1 | 0.96 ± 0.03 |
| NC[C@@](O)(PCl)[C@@]1(F)C=P1 | 0.97 ± 0.03 |
| N=C[C@@](O)(PCl)[C@@]1(F)CP1 | 1.02 ± 0.03 |
| N[C@@H](C(=O)PCl)[C@@H]1P[C@H]1F | 1.11 ± 0.03 |
| N[C@@H]([C@H](O)PCl)[C@]1(F)C=P1 | 1.17 ± 0.03 |
| N=C[C@@](O)(PCl)[C@]1(F)CP1 | 1.47 ± 0.03 |
| N=C[C@@](O)(PCl)[C@H]1P[C@@H]1F | 1.54 ± 0.03 |
| N=C[C@@](O)(PCl)[C@@H]1P[C@H]1F | 1.59 ± 0.03 |

C#[N+][O-].CCC(=O)Cl

| product | barrier (eV) |
|---|---|
| CCC1(Cl)OC=NO1 | 0.84 ± 0.02 |
| CCC(=O)O/N=C\Cl | 1.08 ± 0.02 |

CC[C@@]1([SiH3])C[C@H](S)[C@H]1C

| product | barrier (eV) |
|---|---|
| C/C=C(/[SiH3])CC.C=CS | 2.80 ± 0.09 |
| CCC([SiH3])(CC)CC=S | 2.89 ± 0.03 |
| CC[C@](C)([SiH3])[C@H](C)C=S | 3.02 ± 0.03 |
| CCC(C)([SiH3])/C(C)=C/S | 3.55 ± 0.09 |
| CC[C@@]1([SiH3])CCS[C@H]1C | 3.68 ± 0.09 |

NN.Nc1ccc(CC(=O)Cl)cc1

| product | barrier (eV) |
|---|---|
| NNC(O)(Cl)Cc1ccc(N)cc1 | 1.24 ± 0.04 |

C=CC(=C)OC.CC(C)CC(=O)Cl

| product | barrier (eV) |
|---|---|
| C=C(OC)C(C)O/C(Cl)=C\C(C)C | 1.74 ± 0.04 |

C=NC(=O)C=N.CONCCN

| product | barrier (eV) |
|---|---|
| CONCCNC/N=C(\O)C=N | -0.03 ± 0.04 |
| C=NC(O)(C=N)N(CCN)OC | 1.57 ± 0.04 |
| N=C/C(O)=N/CCONCCN | 2.01 ± 0.04 |